Partners for N#Cc1ccc(C2=CC2)cc1: lowest computed barriers found (gas phase, no zero-point energy; relative to separate molecules; machine-learned potential, ±4 kJ/mol)

hydrogen chloride: N#Cc1ccc(C2(Cl)CC2)cc1, barrier 119 kJ/mol, ΔE -157 kJ/mol
ammonia: N#Cc1ccc([C-]2CC2[NH3+])cc1, barrier 120 kJ/mol, ΔE 100 kJ/mol
methanol: CO[C@H]1C[C@@H]1c1ccc(C#N)cc1, barrier 163 kJ/mol, ΔE -155 kJ/mol
water: N#Cc1ccc([C@H]2C[C@@H]2O)cc1, barrier 188 kJ/mol, ΔE -138 kJ/mol
cyclopentadiene: N#Cc1ccc([C@]23C[C@H]2[C@H]2C=C[C@@H]3C2)cc1, barrier 32 kJ/mol, ΔE -180 kJ/mol
nitrone: C=[N+]([O-])CC1(c2ccc(C#N)cc2)CC1, barrier 73 kJ/mol, ΔE -201 kJ/mol